Easiest reactions found, calculated (electronic energies, gas phase; reactants and products apart; closed-shell steps only; from a machine-learned potential)

Start: C=CCC/C(=C/C)N=C
1. C=CCC/C(C=C)=N/C; ΔE 0.4 ± 0.6 kcal/mol   activation energy 36.6 ± 0.6 kcal/mol  ([1,5] hydrogen shift)
2. C=CCCC1=NCC1C; ΔE 0.7 ± 0.6 kcal/mol   activation energy 42.9 ± 0.6 kcal/mol  (ring closure (ring of 4))
3. C[C@@H]1C2=NCC[C@H]1CC2; ΔE -5.0 ± 0.6 kcal/mol   activation energy 43.7 ± 0.7 kcal/mol
4. C=C[C@@H]1C[C@]1(CC)N=C; ΔE 8.0 ± 0.6 kcal/mol   activation energy 65.3 ± 2.1 kcal/mol
5. C=C=C.C=NC(=C)CC; ΔE 35.0 ± 0.6 kcal/mol   activation energy 71.6 ± 0.7 kcal/mol
6. C#N.C=CCC/C=C/C; ΔE 5.0 ± 0.6 kcal/mol   activation energy 85.0 ± 2.1 kcal/mol  (loss of hydrogen cyanide)
Start: CCOCC(N)=O
1. CCOCC(=N)O; ΔE 12.2 ± 0.5 kcal/mol   activation energy 47.4 ± 0.5 kcal/mol  ([1,3] hydrogen shift)
2. CCO/C=C(\N)O; ΔE 26.2 ± 0.5 kcal/mol   activation energy 69.0 ± 0.5 kcal/mol  ([1,3] hydrogen shift)
3. C=C(N)O.CC=O; ΔE 27.4 ± 0.5 kcal/mol   activation energy 72.0 ± 0.5 kcal/mol  (loss of acetaldehyde)
4. C=C.NC(=O)CO; ΔE 18.5 ± 0.5 kcal/mol   activation energy 73.8 ± 0.5 kcal/mol  (loss of ethylene)
5. NC1(O)CCOC1; ΔE 11.1 ± 0.5 kcal/mol   activation energy 81.9 ± 0.5 kcal/mol
6. CCOC=C=O.N; ΔE 49.4 ± 0.5 kcal/mol   activation energy 84.5 ± 0.5 kcal/mol  (loss of ammonia)
7. C[C@@H]1OC[C@]1(N)O; ΔE 25.5 ± 0.5 kcal/mol   activation energy 87.3 ± 0.5 kcal/mol
8. CCOC.N=C=O; ΔE 18.8 ± 0.5 kcal/mol   activation energy 103.7 ± 0.5 kcal/mol  (loss of isocyanic acid)
Start: CC1NCC=CO1
1. C=CC=O.CC=N; ΔE 22.3 ± 0.5 kcal/mol   activation energy 36.4 ± 0.5 kcal/mol  (retro-[4+2] cycloaddition)
2. C/C=N/CCC=O; ΔE 2.7 ± 0.5 kcal/mol   activation energy 50.2 ± 0.5 kcal/mol
3. C/C=N\CCC=O; ΔE 5.7 ± 0.5 kcal/mol   activation energy 52.3 ± 0.6 kcal/mol
4. C=CO/C=C\CN; ΔE 24.3 ± 0.5 kcal/mol   activation energy 76.7 ± 0.5 kcal/mol
Start: C=C(C)[Si](C)(Br)CNC
1. CN[C@@H]1C[C@H](C)[Si@]1(C)Br; ΔE 2.3 ± 0.6 kcal/mol   activation energy 68.6 ± 0.6 kcal/mol
2. CN1C[Si](C)(Br)C1(C)C; ΔE 5.7 ± 0.6 kcal/mol   activation energy 70.2 ± 0.6 kcal/mol
3. C=CC[Si](C)(Br)CNC; ΔE 0.9 ± 0.6 kcal/mol   activation energy 79.3 ± 2.1 kcal/mol
Start: C=C(C)CN=O.O=C(O)C1BC1
1. C=C(CBCCC(=O)O)CN=O; ΔE -38.3 ± 0.8 kcal/mol   activation energy 12.5 ± 0.8 kcal/mol
2. C=C(CN=O)CC1(O)[OH+][BH-]2CC21; ΔE -3.3 ± 0.8 kcal/mol   activation energy 47.6 ± 0.8 kcal/mol
Start: CP(C)COCc1ccc(F)cc1
1. C=C1C=CC(F)=CC1.CP(C)C=O; ΔE 36.3 ± 0.9 kcal/mol   activation energy 61.0 ± 0.9 kcal/mol
2. CP(C)C.O=Cc1ccc(F)cc1; ΔE -2.4 ± 0.9 kcal/mol   activation energy 80.9 ± 2.2 kcal/mol
Start: C=C/C=C/OC.COC
1. C/C=C\C(COC)OC; ΔE -18.5 ± 0.4 kcal/mol   activation energy 55.4 ± 0.4 kcal/mol  (addition)
2. C=CC([CH-][OH+]C)COC; ΔE 58.2 ± 0.4 kcal/mol   activation energy 99.6 ± 0.4 kcal/mol  (addition)
Start: BO.COC
1. COCBO.[H][H]; ΔE 0.1 ± 0.3 kcal/mol   activation energy 44.9 ± 0.3 kcal/mol
2. COC[BH2-][OH2+]; ΔE 14.6 ± 0.3 kcal/mol   activation energy 52.0 ± 0.3 kcal/mol  (addition)
3. BOC.CO; ΔE 2.4 ± 0.4 kcal/mol   activation energy 53.4 ± 0.4 kcal/mol
Start: CC(=O)OCOCc1ccccc1
1. C=C1C=CC=CC1.CC(=O)OC=O; ΔE 33.8 ± 0.5 kcal/mol   activation energy 61.6 ± 0.5 kcal/mol
2. C=C(O)OCOCc1ccccc1; ΔE 28.8 ± 0.5 kcal/mol   activation energy 76.3 ± 0.5 kcal/mol  ([1,3] hydrogen shift)
3. COCOCc1ccccc1.[C-]#[O+]; ΔE 27.6 ± 0.5 kcal/mol   activation energy 111.8 ± 0.5 kcal/mol  (loss of carbon monoxide)
Start: C#N.COCC(N)=O
1. COCC(N)(O)C#N; ΔE 0.8 ± 0.6 kcal/mol   activation energy 42.5 ± 0.6 kcal/mol  (addition)
2. CO/C=C(\N)OC=N; ΔE 18.1 ± 0.6 kcal/mol   activation energy 45.2 ± 0.6 kcal/mol  (addition)
3. COCC(=N)OC=N; ΔE 8.3 ± 0.6 kcal/mol   activation energy 51.2 ± 0.6 kcal/mol  (addition)
4. C=NO/C(N)=C/OC; ΔE 54.1 ± 0.6 kcal/mol   activation energy 66.8 ± 0.6 kcal/mol  (addition)
5. COCC(=O)NC=N; ΔE -10.0 ± 0.6 kcal/mol   activation energy 68.4 ± 0.6 kcal/mol  (addition)
6. C/N=C\OCC(N)=O; ΔE -12.2 ± 0.6 kcal/mol   activation energy 78.1 ± 0.6 kcal/mol
Start: C=CO.COC
1. COCCCO; ΔE -22.4 ± 0.2 kcal/mol   activation energy 67.1 ± 2.0 kcal/mol  (addition)
2. COCC(C)O; ΔE -27.2 ± 0.2 kcal/mol   activation energy 86.6 ± 0.3 kcal/mol  (addition)
Start: COCB(O)O.N
1. CO.NCB(O)O; ΔE 1.3 ± 0.5 kcal/mol   activation energy 87.7 ± 0.5 kcal/mol